Lowest calculated barriers found (gas phase, no zero-point energy; products apart; closed-shell steps only; from a machine-learned potential)

Reactions of CC/C=C(/C)C(=O)OS
  C/C=C/C(C)=C(\O)OS   energy change 21.6 ± 0.6 kcal/mol, activation energy 43.1 ± 0.6 kcal/mol  ([1,5] hydrogen shift)
  CCCC1(C)SOC1=O   energy change -4.5 ± 0.6 kcal/mol, activation energy 54.6 ± 0.6 kcal/mol
  C/C=C/C(C)=C=O.OS   energy change 34.2 ± 0.6 kcal/mol, activation energy 61.9 ± 0.6 kcal/mol

Reactions of O=C(O)[C@H](C[C@@H]1CO1)c1ccc(C(F)(F)F)cc1
  CC(=O)CC(C(=O)O)c1ccc(C(F)(F)F)cc1   energy change -27.5 ± 1.3 kcal/mol, activation energy 63.3 ± 2.4 kcal/mol
  O.O=C=C(CC1CO1)c1ccc(C(F)(F)F)cc1   energy change 35.2 ± 1.3 kcal/mol, activation energy 84.7 ± 1.3 kcal/mol  (loss of water)

Reactions of O=C(O)[C@H](S)C[C@H]1CO1
  OC1(O)S[C@@H]1C[C@H]1CO1   energy change 24.3 ± 0.6 kcal/mol, activation energy 41.9 ± 0.6 kcal/mol
  O=C(O)C(S)/C=C/CO   energy change -7.9 ± 0.6 kcal/mol, activation energy 64.7 ± 0.6 kcal/mol
  CC(=O)CC(S)C(=O)O   energy change -27.6 ± 0.6 kcal/mol, activation energy 65.6 ± 2.1 kcal/mol
  O=C=O.SCCC1CO1   energy change -5.1 ± 0.6 kcal/mol, activation energy 75.6 ± 0.6 kcal/mol  (loss of carbon dioxide)
  OC(O)=C(S)CC1CO1   energy change 18.4 ± 0.6 kcal/mol, activation energy 77.1 ± 0.6 kcal/mol  ([1,3] hydrogen shift)
  O.O=C=C(S)CC1CO1   energy change 36.9 ± 0.6 kcal/mol, activation energy 80.2 ± 0.6 kcal/mol  (loss of water)

Reactions of O=C(O)CCc1ccc(F)cc1
  O=C1CCC2(C=CC(F)=CC2)O1   energy change 25.4 ± 0.8 kcal/mol, activation energy 70.7 ± 0.9 kcal/mol
  C=C(O)OC1C=C(F)C=CC1=C   energy change 65.6 ± 0.8 kcal/mol, activation energy 74.0 ± 0.8 kcal/mol  ([3,3] sigmatropic shift)
  CCc1ccc(F)cc1.O=C=O   energy change -4.8 ± 0.8 kcal/mol, activation energy 76.7 ± 0.8 kcal/mol  (loss of carbon dioxide)
  O=C1CC[C@H]2C=CC(F)=C[C@@H]2O1   energy change 31.4 ± 0.8 kcal/mol, activation energy 78.5 ± 0.8 kcal/mol
  O.O=C=CCc1ccc(F)cc1   energy change 38.6 ± 0.8 kcal/mol, activation energy 79.2 ± 0.8 kcal/mol  (loss of water)
  O=C(O)[C@H]1C[C@@]12C=CC(F)=CC2   energy change 37.4 ± 0.8 kcal/mol, activation energy 79.5 ± 2.2 kcal/mol
  O[C@]12CCC3=C[C@H](O1)C(F)=C[C@@H]32   energy change 68.0 ± 0.9 kcal/mol, activation energy 79.8 ± 0.9 kcal/mol